Loss of bromide, calculated (gas phase, electronic energies; relative to separate molecules; products in contact; closed-shell steps only; ±0.6 kcal/mol)

(reaction energy; kcal/mol)
C=CC1(Br)CN1CN>>C=C=C1C[NH+]1CN.[Br-]  30.0
CC(C)C(N)CBr>>CC(C)CC=[NH2+].[Br-]  6.1
C/N=C/C(N)(O)Br>>C=[NH+]/C=C(\N)O.[Br-]  1.3
C=CC1(Br)CN1CN>>C=CC1=C[NH+]1CN.[Br-]  35.9
C/C(N)=C(/C)C(C)Br>>C=C([NH3+])/C(C)=C\C.[Br-]  52.3
C=CC1(Br)CN1CN>>C=CC1=NC[NH2+]C1.[Br-]  -28.0
NC(CBr)B(O)O>>[Br-].[NH2+]=CCB(O)O  0.6
CC1N=C1CBr.NC(=O)CCS>>C=C1N=C1C.[Br-].[NH2+]=C(O)CCS  4.9
CN1CN(Cl)C(C)(OBr)C1>>C[N+]1=CC(C)(O)N(Cl)C1.[Br-]  -13.4
C=NNCC(C)(S)Br>>C=[NH+]NCC(C)=S.[Br-]  14.3
NC(CBr)B(O)O>>OB(O)C1C[NH2+]1.[Br-]  9.8